Reactions found by calculation (gas phase, electronic energies; products apart; machine-learned potential, ±0.7 kcal/mol)

reactant: CB(C)C(=C(C)[CH3:2])C(C)=[O:1]
product: CB(C)/C(C(C)=[CH2:2])=C(\C)[OH:1]
bonds: broken C2–H3; formed O1–H3
reaction energy: 3.8 kcal/mol
barrier: 30.2 kcal/mol

reactant: CC(=O)C(=C(C)[CH3:3])[B:1](C)[CH3:2]
product: CC(=O)/C(C(C)=[CH2:3])=[B:1]/C.[CH4:2]
bonds: broken B1–C2, C3–H4; formed C2–H4
reaction energy: 37.1 kcal/mol
barrier: 65.8 kcal/mol

reactant: CB(C)C(=C(C)C)C([CH3:1])=[O:2]
product: CB(C)C(=C(C)C)C(=[CH2:1])[OH:2]
bonds: broken C1–H3; formed O2–H3
reaction energy: 11.4 kcal/mol
barrier: 65.8 kcal/mol

reactant: CC(C)=[C:2](C(=O)[CH3:3])[B:1](C)C
product: CC(C)=[CH:2]C(=O)[CH2:3][B:1](C)C
bonds: broken B1–C2, C3–H4; formed B1–C3, C2–H4
reaction energy: -1.9 kcal/mol
barrier: 74.8 kcal/mol